Calculated reactions, lowest barriers found (electronic energies, gas phase; products apart; closed-shell steps only; machine-learned potential)

Reactant: CC#CC(=O)C(C)(Br)CC=O
Product: C=C(Br)CC=O.CC=C=C=O
Barrier: 2.63 ± 0.03 eV
Reaction energy: 1.44 ± 0.03 eV

Reactant: CC#CC(=O)C(C)(Br)CC=O
Product: C[C@H]1C(=O)C[C@](C)(Br)C1=C=O
Barrier: 2.68 ± 0.03 eV
Reaction energy: -1.35 ± 0.03 eV

Reactant: CC#CC(=O)C(C)(Br)CC=O
Product: CC#CC(=O)C(C)(Br)/C=C/O
Barrier: 2.86 ± 0.03 eV
Reaction energy: 0.41 ± 0.03 eV

Reactant: CC#CC(=O)C(C)(Br)CC=O
Product: CC1=CC(=O)C(Br)(CC=O)C1
Barrier: 3.45 ± 0.09 eV
Reaction energy: -1.53 ± 0.03 eV